Computed reactant, transition state and product (gas phase, no zero-point energy; ±0.4 kcal/mol)

C/C(O)=C/NO → CC(=O)C=N.O (loss of water)

13
reactant, positions in Å
C 0.98 -0.85 1.53
C 0.07 -0.33 0.47
O -1.02 -1.12 0.30
C 0.33 0.79 -0.22
N -0.44 1.35 -1.30
O -1.34 0.39 -1.87
H 0.44 -0.96 2.47
H 1.36 -1.84 1.25
H 1.83 -0.18 1.68
H -1.47 -0.82 -0.50
H 1.23 1.34 -0.02
H -1.06 2.07 -0.95
H -0.96 0.23 -2.74

13
transition state, 18.4 kcal/mol above the reactant
C 0.97 -0.76 1.55
C 0.07 -0.19 0.51
O -1.03 -0.81 0.25
C 0.38 0.93 -0.26
N -0.56 1.49 -1.04
O -1.40 0.08 -1.99
H 0.44 -0.77 2.50
H 1.21 -1.79 1.30
H 1.88 -0.18 1.65
H -1.30 -0.52 -0.79
H 1.41 1.24 -0.40
H -1.46 1.48 -0.59
H -0.67 -0.14 -2.58

13
product, -37.3 kcal/mol relative to the reactant
C 1.22 -0.68 1.66
C 0.37 -0.19 0.52
O -0.57 -0.84 0.11
C 0.74 1.13 -0.12
N 0.11 1.66 -1.08
O -2.44 -0.05 -1.89
H 0.58 -0.84 2.53
H 1.66 -1.64 1.39
H 2.01 0.02 1.92
H -1.98 -0.59 -1.24
H 1.61 1.64 0.29
H -0.69 1.09 -1.38
H -2.68 -0.66 -2.59

Changing bonds at start, saddle and product (Å; atoms numbered as listed): O3-H10 0.97, 1.11, 1.97; N5-O6 1.44, 1.90, 3.17; O6-H10 1.83, 1.34, 0.96